Computed reactions, easiest found (gas phase, electronic energies; relative to separate molecules; closed-shell steps only; machine-learned potential, ±3 kJ/mol)

Reactions of C=N/C(C)=C\Br.CC(=O)N(N)P
  CC(=O)N(P)NCN/C(C)=C\Br   reaction energy -100 kJ/mol, Ea = 150 kJ/mol
  CC1=NCO[C@](C)(N(N)P)[C@@H]1Br   reaction energy -63 kJ/mol, Ea = 153 kJ/mol
  CC1=NC[C@](C)(N(N)P)O[C@H]1Br   reaction energy -61 kJ/mol, Ea = 188 kJ/mol

---

Reactions of C=C(CN)/N=N\C
  C=N/N=C(\C)CN   reaction energy -81 kJ/mol, Ea = 147 kJ/mol

---

Reactions of C=C=CC1CO1.NOOC(=O)Cl
  C#C[C@H]([C@H]1CO1)[C@@](O)(Cl)OON   reaction energy -13 kJ/mol, Ea = 191 kJ/mol

---

Reactions of CC1(C)CCBOC1F
  BOC(F)C(C)(C)C=C   reaction energy 129 kJ/mol, Ea = 195 kJ/mol
  CC(C)(CF)CCB=O   reaction energy -19 kJ/mol, Ea = 372 kJ/mol
  C=CBOC(F)C(C)C   reaction energy 77 kJ/mol, Ea = 451 kJ/mol